Calculated reactions (gas phase, no zero-point energy; closed-shell steps only)

C/C=C(/C)C(C)(O)P
→ C=C/C(C)=C(\C)O.P: barrier 50.8 ± 0.6 kcal/mol
→ C/C=C(/C)C(C)=P.O: barrier 51.3 ± 0.6 kcal/mol
→ C=C/C(C)=C(/C)O.P: barrier 52.1 ± 0.6 kcal/mol
→ CC[C@]1(C)P[C@@]1(C)O: barrier 56.0 ± 0.6 kcal/mol
→ C/C=C(/C)C(C)=O.P: barrier 64.1 ± 2.1 kcal/mol
→ C=C/C(C)=C(/C)P.O: barrier 67.9 ± 0.6 kcal/mol
→ C.C/C=C(/C)C(=O)P: barrier 89.3 ± 0.6 kcal/mol


C=C(N=C=C(C)PS)OC
→ CO/C(C)=N/C1=P(S)=C1C: barrier 29.9 ± 0.7 kcal/mol
→ C=C(/N=C\C(C)=P\S)OC: barrier 40.9 ± 0.7 kcal/mol
→ C=C([N+]#CC(C)P[S-])OC: barrier 44.5 ± 0.7 kcal/mol
→ C=C=N/C=C(/C)PS.C=O: barrier 57.1 ± 0.7 kcal/mol
→ CO/C(C)=N/C1=C(PS)C1: barrier 60.3 ± 0.7 kcal/mol
→ C#COC.CC(C#N)PS: barrier 60.8 ± 0.7 kcal/mol


CC(=O)/C(C)=C(/C)N(N)O
→ C/C(N=N)=C(\C)C(C)(O)O: barrier 34.6 ± 0.7 kcal/mol
→ CC(=O)/C(C)=C(/C)N=O.N: barrier 43.9 ± 0.7 kcal/mol
→ C=C(O)/C(C)=C(/C)N(N)O: barrier 64.4 ± 0.8 kcal/mol
→ C.Cc1c(C)n(O)[nH]c1=O: barrier 71.3 ± 0.7 kcal/mol


CC(CN)C(=O)C(=O)O
→ CC1CNC(O)(O)C1=O: barrier 39.5 ± 0.6 kcal/mol
→ C[C@H]1CN[C@@]1(O)C(=O)O: barrier 49.6 ± 0.7 kcal/mol
→ CCCN.O=C=O.[C-]#[O+]: barrier 69.2 ± 0.7 kcal/mol
→ CC1CNC(=O)C1=O.O: barrier 70.1 ± 0.6 kcal/mol
→ C/C(CN)=C(\O)C(=O)O: barrier 76.1 ± 0.6 kcal/mol


CC1CC(=N)PCO1
→ CC1CC(N)=PCO1: barrier 47.5 ± 0.6 kcal/mol
→ C=PC(=N)CC(C)O: barrier 55.1 ± 0.6 kcal/mol
→ C=CCC(=N)PCO: barrier 72.8 ± 0.6 kcal/mol
→ CC(CC#N)OCP: barrier 84.6 ± 0.6 kcal/mol
→ CC(C)OCPC#N: barrier 98.5 ± 0.6 kcal/mol


C/C=C1/COCN1
→ C=CC1=NCOC1.[H][H]: barrier 61.6 ± 0.5 kcal/mol
→ C=N/C(=C\C)CO: barrier 67.8 ± 0.5 kcal/mol
→ C[C@H]1[C@H]2COCN12: barrier 70.0 ± 0.5 kcal/mol
→ C=O.CC1CC1=N: barrier 70.4 ± 0.5 kcal/mol
→ C=C(CC)NC=O: barrier 77.5 ± 2.1 kcal/mol


CN=C=CSCO
→ C/N=C1/CS1.C=O: barrier 33.7 ± 0.5 kcal/mol
→ C/N=C/C=S.C=O: barrier 43.2 ± 0.5 kcal/mol
→ C/N=C\C=S.C=O: barrier 46.0 ± 0.5 kcal/mol
→ C=O.CN=C=CS: barrier 53.6 ± 0.5 kcal/mol
→ CNC1=CSCO1: barrier 55.3 ± 0.6 kcal/mol


C=C(C)CC(=O)PC
→ CP1C(=O)CC1(C)C: barrier 44.7 ± 0.6 kcal/mol
→ C=C(C)C/C(O)=P\C: barrier 49.8 ± 0.6 kcal/mol
→ CC1CC(=O)P(C)C1: barrier 50.5 ± 0.6 kcal/mol
→ C=C1CC(O)(PC)C1: barrier 61.8 ± 2.1 kcal/mol
→ C=C(C)C(C=O)PC: barrier 63.8 ± 0.6 kcal/mol
→ C=C(C)CC1OP1C: barrier 66.3 ± 2.1 kcal/mol
→ C=C(C)/C=C(\O)PC: barrier 67.4 ± 0.6 kcal/mol
→ C#CC.C=C(O)PC: barrier 73.5 ± 0.6 kcal/mol
→ C=C(O)PC.C=C=C: barrier 74.4 ± 0.6 kcal/mol
→ C=C(C)C.CP=C=O: barrier 74.9 ± 0.6 kcal/mol